Calculated reactions, lowest barriers found (gas phase, electronic energies; reactants and products apart; from a machine-learned potential, ±2 kJ/mol)

{"reactant": "Br.CSC(=O)CC1CO1", "reactions_kj_mol": [{"product": "CS.O=C(Br)CC1CO1", "barrier": 90, "reaction_energy": 28}]}
{"reactant": "Br.CSC(=O)CO", "reactions_kj_mol": [{"product": "CSC(O)(Br)CO", "barrier": 53, "reaction_energy": -8, "type": "addition"}, {"product": "CS.O=C(Br)CO", "barrier": 87, "reaction_energy": 31}, {"product": "CSC(=O)CBr.O", "barrier": 222, "reaction_energy": -22}, {"product": "CO.CSC(=O)Br", "barrier": 273, "reaction_energy": 21}]}
{"reactant": "Br.C=C(C)CC(=O)SC", "reactions_kj_mol": [{"product": "C=C(C)CC(O)(Br)SC", "barrier": 74, "reaction_energy": 3, "type": "addition"}, {"product": "CSC(=O)CC(C)(C)Br", "barrier": 111, "reaction_energy": -92, "type": "addition"}, {"product": "CSC(=O)CC(C)CBr", "barrier": 158, "reaction_energy": -82, "type": "addition"}]}
{"reactant": "Br.CSC(=O)CC#N", "reactions_kj_mol": [{"product": "CSC(O)(Br)CC#N", "barrier": 95, "reaction_energy": -1, "type": "addition"}, {"product": "CS.N#CCC(=O)Br", "barrier": 110, "reaction_energy": 37}, {"product": "CSC(=O)CC(=N)Br", "barrier": 134, "reaction_energy": -27, "type": "addition"}, {"product": "CC#N.CSC(=O)Br", "barrier": 264, "reaction_energy": -11}]}